Isomers by computed energy, eV (electronic energies, gas phase; best shapes found)

| isomer | energy |
|---|---|
| CC1(C(=O)Br)CC1 | 0.00 |
| CC1=C(Br)OCC1 | 0.29 ± 0.02 |
| CC1C[CH-][O+]=C1Br | 2.28 ± 0.09 |
| CC1=C(Br)[OH+]C[CH-]1 | 3.24 ± 0.02 |

---

| isomer | energy |
|---|---|
| C=C(Cl)/C(C)=N/C(C)C | 0.00 |
| C/C(Cl)=C(/C)N1CC1C | 0.61 ± 0.03 |
| CC(C)/N=C1\CC1(C)Cl | 0.83 ± 0.03 |

---

| isomer | energy |
|---|---|
| Cc1ocnc1C#N | 0.00 |
| C=C1OCN=C1C#N | 0.93 ± 0.02 |
| N#C[C@@]12C[C@@H]1OC=N2 | 1.27 ± 0.02 |
| Cc1o[c-][nH+]c1C#N | 1.33 ± 0.02 |
| C=c1ocnc1=C=N | 1.72 ± 0.02 |

---

| isomer | energy |
|---|---|
| C=CCOC(=O)O/N=C(/F)Cl | 0.00 |
| O=C(O/N=C(/F)Cl)OC1CC1 | 0.30 ± 0.03 |
| OC1(O/N=C(/F)Cl)OC12CC2 | 1.87 ± 0.03 |

---

| isomer | energy |
|---|---|
| C[C@@H]1C[C@@H](CN)C[SiH2]1 | 0.00 |
| C[C@@H]1C[C@](C)(CN)[SiH2]1 | 0.74 ± 0.02 |
| C=C(CN)CC(C)[SiH3] | 1.00 ± 0.02 |
| C[C@@H]([SiH3])C[C@@H]1C[C@@H]1N | 1.24 ± 0.02 |
| C[C@@H]([SiH3])C[C@]1(C)CN1 | 1.26 ± 0.02 |

---

| isomer | energy |
|---|---|
| C=C[C@@H]1CCB[C@]1(F)C=C | 0.00 |
| F/C1=C\CC/C=C/CCB1 | 0.02 ± 0.03 |
| C=C=CCCB/C(F)=C/C | 0.75 ± 0.03 |

---

| isomer | energy |
|---|---|
| O=C1CP1N=C=S | 0.00 |
| O=C1CP2=NC=2S1 | 0.39 ± 0.02 |
| O=C1CP=C=NS1 | 0.87 ± 0.02 |
| O=C1CP=C2SN12 | 1.31 ± 0.02 |
| [O+]#CCP1=NC=1[S-] | 1.38 ± 0.02 |
| O=C=C/P=C1\NS1 | 1.53 ± 0.02 |
| O=C1CP1C1=NS1 | 1.97 ± 0.02 |

---

| isomer | energy |
|---|---|
| CCC1CN(OC)CCC1=O | 0.00 |
| CCC1CN(OC)CC=C1O | 0.45 ± 0.03 |
| CCC(=C=O)CN(CC)OC | 1.11 ± 0.03 |
| C=CN(CC(C=O)CC)OC | 1.12 ± 0.03 |

---

| isomer | energy |
|---|---|
| COP1SCOCC1=N | 0.00 |
| COP1SCOC=C1N | 0.01 ± 0.03 |
| CO/P=C(\N)COC=S | 0.60 ± 0.03 |

---

| isomer | energy |
|---|---|
| C=C1CC(=O)CC(C)O1 | 0.00 |
| C=C[C@@H]1O[C@@H](C)CC1=O | 0.26 ± 0.02 |
| C=C[C@@H]1O[C@H](C)CC1=O | 0.27 ± 0.02 |
| C=C=CC(=O)CC(C)O | 0.94 ± 0.02 |
| C#C/C=C(\O)CC(C)O | 1.29 ± 0.02 |
| C=C=C/C(O)=C/C(C)O | 1.41 ± 0.02 |
| C=C=C[C@@]1(O)C[C@H](C)O1 | 1.71 ± 0.02 |